Calculated relative energies of isomers, kJ/mol (electronic energies, gas phase; best shapes found; machine-learned potential, ±3 kJ/mol)

| isomer | energy |
|---|---|
| CSC(S)C(C)=O | 0 |
| CS[C@@H]1S[C@@]1(C)O | 31 |
| CSC(C)(O)C=S | 39 |
| C=C(O)C(S)SC | 43 |

---

| isomer | energy |
|---|---|
| N#C[C@@]1(F)SS[C@@H]1N | 0 |
| N#CC(F)(C=[NH2+])S[S-] | 60 |
| N#CC1(F)C(N)S1=S | 87 |

---

| isomer | energy |
|---|---|
| C=C/N=C1\CCO1 | 0 |
| [C-]#[N+]C1(C)CCO1 | 32 |
| C1=NC2(C1)CCO2 | 63 |

---

| isomer | energy |
|---|---|
| COC1=C(C)C(=O)SCN1 | 0 |
| COC1(C(C)=C=O)NCS1 | 142 |
| C=[NH+]C([S-])(OC)C(C)=C=O | 216 |

---

| isomer | energy |
|---|---|
| CC1(CN)N/C1=C\C(=O)O | 0 |
| CC1(CN)C(=O)C=C1NO | 136 |
| C/C(CN)=C(\C=C=O)NO | 174 |

---

| isomer | energy |
|---|---|
| C[C@@]12CC[C@@](C)(C1)NC2 | 0 |
| CCC1(C)CN=C(C)C1 | 4 |
| C=C1CC(C)(CC)CN1 | 39 |
| C=NC(=C)CC(C)CC | 110 |
| C=C1[CH-]C(C)(CC)C[NH2+]1 | 269 |